Computed reactions, easiest found (gas phase, no zero-point energy; relative to separate molecules; ±0.8 kcal/mol)

**C1N=C1C1CO1.C=C1NCNO1**

| product | reaction energy (kcal/mol) | barrier (kcal/mol) | kind |
|---|---|---|---|
| C1N=C(C[C@@]2([C@@H]3CO3)CN2)ON1 | -47.8 | 5.4 | addition |
| C1=N[C@@]1(C[C@@H]1NCNO1)[C@H]1CO1 | -20.9 | 25.4 | addition |
| C=C1ONCN1[C@@]1([C@@H]2CO2)CN1 | -30.7 | 42.9 | addition |